Retro-[2+2] cycloaddition, calculated barrier and reaction energy (gas phase, no zero-point energy; products apart; closed-shell steps only)

(barrier, reaction energy; kcal/mol)
N=CSC12CN1OC2=O | N=CSC1=NC1.O=C=O | 38.1 ± 2.1 | -44.3 ± 0.6
CC(C)=C1NOC1(C)Cl | CC(=O)Cl.CC(C)=C=N | 27.9 ± 2.1 | -29.2 ± 0.6
C=C(C)[C@@H]1O[C@H](F)[C@@H]1C | C=C(C)/C=C\C.O=CF | 52.3 ± 0.6 | 1.4 ± 0.6
O=C1ON2C1P2F | FP1C=N1.O=C=O | 32.2 ± 2.1 | -52.1 ± 0.5
C=C(NC)C1CCO1 | C=C.C=C(C=O)NC | 61.6 ± 0.6 | 3.2 ± 0.6
CN1COC1(Cl)N(S)CO | C=NC.O=C(Cl)N(S)CO | 39.3 ± 0.7 | -9.4 ± 0.7
CC1(CNN)OCO1 | C=O.CC(=O)CNN | 42.6 ± 0.6 | -2.6 ± 0.6
CO[C@@H]1CC[C@@]1(O)OC | C=C(O)OC.C=COC | 74.7 ± 2.0 | 19.8 ± 0.4
C[C@@H]1C(=O)O[C@@H]1N | CC=C=O.NC=O | 46.2 ± 0.5 | 19.9 ± 0.5
O=C=NC1CCC1=O | C=C=O.C=CN=C=O | 52.6 ± 0.6 | 22.5 ± 0.6
CC(=O)[C@@H]1CC[C@H]1C | C=CC.C=CC(C)=O | 58.9 ± 2.0 | 21.7 ± 0.3
CN1COC1(Cl)N(S)CO | C/N=C(\Cl)N(S)CO.C=O | 33.0 ± 0.7 | 2.9 ± 0.7